Hydrogen shift, carried by another molecule: 10 computed examples (gas phase, electronic energies; reactants and products apart; closed-shell steps only)

(reaction energy, barrier; kJ/mol)
CS(=O)(=O)CN.NO | CS(=O)(=O)CN.[NH3+][O-] | 103 ± 2 | 192 ± 2
C=[N+](C)[O-].O=C/C=C\CCl | C=[N+](C)[O-].O/C=C\C=C\Cl | 17 ± 3 | 115 ± 3
CS(=O)CN.NO | CS(=O)CN.[NH3+][O-] | 103 ± 2 | 121 ± 2
C#[N+][O-].C=CC=O | C=CC=O.[C-]#[N+]O | 61 ± 2 | 170 ± 2
C=COC.N#CCCN | C=COC.N=C=CCN | 116 ± 3 | 320 ± 3
N[C@@H]1S[C@H]1O.OC1=NNC1 | N[C@@H]1S[C@H]1O.O=C1CNN1 | -53 ± 3 | 66 ± 3
C#[N+][O-].O=C/C=C\C(=O)O | O=C/C=C\C(=O)O.[C-]#[N+]O | 61 ± 3 | 191 ± 3
C#[N+][O-].CC(C)(C)/C=C\C=O | CC(C)(C)/C=C\C=O.[C-]#[N+]O | 61 ± 3 | 141 ± 4
NCN.NO | NCN.[NH3+][O-] | 103 ± 2 | 136 ± 1
C=CO.NCCN | CC=O.NCCN | -39 ± 2 | 101 ± 2